Calculated barriers (gas phase, no zero-point energy; closed-shell steps only)

Reactions of C=CC/C(=N/O)c1ccc(N)cc1
- C[C@H]1C[C@@]1(N=O)c1ccc(N)cc1: Ea = 68 ± 1 kcal/mol
- C=CCC1C=C(N)C=CC1=C=NO: Ea = 72 ± 1 kcal/mol
- C=CC/C(=N/O)C1=CCC(=N)C=C1: Ea = 82 ± 1 kcal/mol
- C=CC[C@]1(N=O)C2=CC=C(N)C[C@H]21: Ea = 89 ± 1 kcal/mol
- C=C1C/C(=N/O)C2=CC1C(N)=CC2: Ea = 107 ± 1 kcal/mol

Reactions of C=C(N=C=C=O)SC(=N)ON
- C=C1[N-]C(=C=O)[NH+]=C(ON)S1: Ea = 19 ± 1 kcal/mol

Reactions of NC(Br)(N=O)OC#CS
- N/C(Br)=N\OC(S)=C=O: Ea = 11 ± 1 kcal/mol
- NC1=NO/C(=C(\S)Br)O1: Ea = 31 ± 1 kcal/mol
- Br.N=C(N=O)OC#CS: Ea = 33 ± 1 kcal/mol
- NC(Br)(N=O)[O+]=C=C[S-]: Ea = 46 ± 1 kcal/mol

Reactions of CCC#C/C(Cl)=C\F
- CC=C=C=C=CF.Cl: Ea = 71 ± 1 kcal/mol
- CC=C=C=C(Cl)CF: Ea = 72 ± 1 kcal/mol

Reactions of CO[C@]1(Cl)O[C@H](F)S1
- COC(=S)Cl.O=CF: Ea = 34 ± 1 kcal/mol
- COC(=O)Cl.FC=S: Ea = 34 ± 1 kcal/mol
- COC(=S)OC(F)Cl: Ea = 47 ± 1 kcal/mol
- CCl.O=C1OC(F)S1: Ea = 61 ± 1 kcal/mol

Reactions of CC[SiH2][C@]1(C)CC[C@H]1S
- CC[SiH2]C(C)CCC=S: Ea = 63 ± 1 kcal/mol
- C=C.CC[SiH2]/C(C)=C/S: Ea = 65 ± 2 kcal/mol
- CC[SiH2]C(C)(C=S)CC: Ea = 67 ± 1 kcal/mol
- CC[SiH2]C1(C)C=CC1.S: Ea = 70 ± 1 kcal/mol

Reactions of CCC(Cl)C=C=CNC
- CC/C=C/C#CNC.Cl: Ea = 45 ± 1 kcal/mol
- C/C=C/C=C=CNC.Cl: Ea = 53 ± 1 kcal/mol
- C#CCNC.C/C=C\Cl: Ea = 65 ± 1 kcal/mol

Reactions of CN1[C@H]2C[C@](F)(Br)[C@]21Br
- C[N+]1=CCC(F)(Br)[C-]1Br: Ea = 38 ± 2 kcal/mol
- C/N=C1\[C@H](Br)C[C@]1(F)Br: Ea = 48 ± 2 kcal/mol
- C=CN(C)/C(Br)=C(/F)Br: Ea = 50 ± 1 kcal/mol
- CN1[C]C[C@](F)(Br)[C@H]1Br: Ea = 60 ± 1 kcal/mol
- C=N[C@@]1(Br)CC[C@]1(F)Br: Ea = 67 ± 1 kcal/mol
- CN1[C@H]2C=C(Br)[C@]21Br.F: Ea = 83 ± 1 kcal/mol

Reactions of CC1=C(N)OC1
- C=C(C)C(N)=O: Ea = 22 ± 1 kcal/mol
- C=O.CC#CN: Ea = 57 ± 1 kcal/mol
- C=C1COC1=N.[H][H]: Ea = 65 ± 1 kcal/mol

Reactions of CCCC(O)(C#N)[SiH2]N
- CCC[C@]1(C#N)O[Si@H]1N.[H][H]: Ea = 55 ± 1 kcal/mol
- CCCC(=O)C(=N)[SiH-][NH3+]: Ea = 66 ± 1 kcal/mol
- CC/C=C(/C#N)[SiH2]N.O: Ea = 67 ± 1 kcal/mol
- CCC/C(C#N)=[SiH]\N.O: Ea = 72 ± 1 kcal/mol
- CCCC1([SiH2]N)OC1=N: Ea = 83 ± 1 kcal/mol
- CCC.N#CC(=O)[SiH2]N: Ea = 93 ± 1 kcal/mol
- N=C1CCCC1(O)[SiH2]N: Ea = 96 ± 1 kcal/mol

Reactions of CC1=N[C@@H]2C[C@@]1(C)C2
- CC1=C(C)N2CC2C1: Ea = 41 ± 2 kcal/mol
- C[C@]12CC=N[C@@]1(C)C2: Ea = 44 ± 1 kcal/mol
- C=C1N[C@@H]2C[C@@]1(C)C2: Ea = 74 ± 1 kcal/mol
- C=C=N[C@@H]1C[C@@H](C)C1: Ea = 99 ± 1 kcal/mol

Reactions of CCC1(C)ON1C#CSC
- CCC(C)=O.CS[C]C#N: Ea = 8 ± 1 kcal/mol